Easiest reactions found, calculated (electronic energies, gas phase; products apart; closed-shell steps only)

**C[Si](C)(C)C(Cl)CCCC#N**
  C[Si](C)(C)/C=C/CCC#N.Cl   energy change 17.4 ± 0.8 kcal/mol; barrier 54.9 ± 0.8 kcal/mol
  C=C=N.C=CC(Cl)[Si](C)(C)C   energy change 50.6 ± 0.8 kcal/mol; barrier 73.0 ± 0.8 kcal/mol
  C[Si](C)(C)/N=C1/CCCC1Cl   energy change -9.3 ± 0.8 kcal/mol; barrier 80.5 ± 0.8 kcal/mol
  C.C[Si](C)=C(Cl)CCCC#N   energy change 49.3 ± 0.8 kcal/mol; barrier 92.8 ± 0.8 kcal/mol

* * *

**N#CC(Cl)CCc1ccc(N)cc1**
  C=C(Cl)C#N.C=C1C=CC(N)=CC1   energy change 57.8 ± 0.9 kcal/mol; barrier 71.9 ± 0.9 kcal/mol
  N#CC(Cl)CCC1=CCC(=N)C=C1   energy change 28.8 ± 0.9 kcal/mol; barrier 82.8 ± 0.9 kcal/mol

* * *

**CCC(Cl)CC**
  C/C=C/CC.Cl   energy change 20.0 ± 0.4 kcal/mol; barrier 54.2 ± 0.4 kcal/mol
  C/C=C\CC.Cl   energy change 21.1 ± 0.4 kcal/mol; barrier 54.7 ± 0.4 kcal/mol
  CCCC(C)Cl   energy change 0.2 ± 0.4 kcal/mol; barrier 68.2 ± 0.5 kcal/mol
  CCC(C)CCl   energy change 1.9 ± 0.4 kcal/mol; barrier 73.0 ± 0.4 kcal/mol
  C=CCC.CCl   energy change 28.5 ± 0.4 kcal/mol; barrier 105.8 ± 0.4 kcal/mol

* * *

**CC(=O)OCCC(Cl)B(O)O**
  C=CC(Cl)B(O)O.CC(=O)O   energy change 18.2 ± 0.8 kcal/mol; barrier 53.8 ± 0.8 kcal/mol
  CC(=O)OC/C=C\B(O)O.Cl   energy change 23.0 ± 0.8 kcal/mol; barrier 56.8 ± 0.8 kcal/mol
  C=C(O)OCCC(Cl)B(O)O   energy change 26.8 ± 0.8 kcal/mol; barrier 74.1 ± 0.8 kcal/mol
  C=C=O.OCCC(Cl)B(O)O   energy change 41.5 ± 0.8 kcal/mol; barrier 78.5 ± 0.8 kcal/mol
  CC(=O)C(Cl)(CCO)B(O)O   energy change 11.6 ± 0.8 kcal/mol; barrier 84.3 ± 0.8 kcal/mol
  C=O.CC(=O)CC(Cl)B(O)O   energy change 35.3 ± 0.8 kcal/mol; barrier 102.7 ± 0.8 kcal/mol

* * *

**FC(F)(F)OC(Cl)CCC1CCC1**
  Cl.FC(F)(F)O/C=C/CC1CCC1   energy change 18.9 ± 0.9 kcal/mol; barrier 57.8 ± 0.9 kcal/mol
  CCC[C@@H]1CC[C@]1(Cl)OC(F)(F)F   energy change -2.5 ± 0.9 kcal/mol; barrier 83.7 ± 2.2 kcal/mol

* * *

**CC(C)(C)CCC(Cl)Cl**
  CC(C)(C)C/C=C\Cl.Cl   energy change 15.6 ± 0.6 kcal/mol; barrier 58.0 ± 0.6 kcal/mol
  CC(C)(C)C/C=C/Cl.Cl   energy change 16.3 ± 0.6 kcal/mol; barrier 58.4 ± 0.7 kcal/mol
  CC(C)(C)CC(Cl)CCl   energy change -1.9 ± 0.6 kcal/mol; barrier 79.7 ± 0.7 kcal/mol
  C.CC1(C)CCC1(Cl)Cl   energy change 20.4 ± 0.6 kcal/mol; barrier 104.5 ± 2.1 kcal/mol

* * *

**C=C(C)CCC(Cl)C(=C)C**
  CC1=CCC(Cl)C(C)(C)C1   energy change -24.5 ± 0.7 kcal/mol; barrier 54.5 ± 0.7 kcal/mol
  C=C(C)/C=C\CC(=C)C.Cl   energy change 18.4 ± 0.7 kcal/mol; barrier 58.0 ± 0.7 kcal/mol
  C=C(C)C(Cl)CCC1CC1   energy change 8.3 ± 0.7 kcal/mol; barrier 80.3 ± 2.1 kcal/mol

* * *

**COCC(Cl)CCC(C)(C)C**
  CO/C=C/CCC(C)(C)C.Cl   energy change 16.6 ± 0.8 kcal/mol; barrier 58.2 ± 0.8 kcal/mol
  C.COCC1(Cl)CCC1(C)C   energy change 21.1 ± 0.8 kcal/mol; barrier 103.2 ± 2.1 kcal/mol
  C=C(C)C.CCC(Cl)COC   energy change 23.4 ± 0.8 kcal/mol; barrier 112.0 ± 0.8 kcal/mol
  COC(Cl)CCCC(C)(C)C   energy change -3.7 ± 0.8 kcal/mol; barrier 112.6 ± 0.9 kcal/mol

* * *

**CC(=O)C(Cl)CCS(C)=O**
  C/C(O)=C(\Cl)CCS(C)=O   energy change 6.2 ± 0.7 kcal/mol; barrier 43.0 ± 0.7 kcal/mol
  C[S+]1[CH-]CC(Cl)C(C)(O)O1   energy change 33.2 ± 0.7 kcal/mol; barrier 46.5 ± 0.7 kcal/mol
  C/C([O-])=C(\Cl)CC[S+](C)O   energy change 40.7 ± 0.7 kcal/mol; barrier 46.8 ± 0.7 kcal/mol
  [CH2-][S+](O)CCC(Cl)C(C)=O   energy change 30.5 ± 0.7 kcal/mol; barrier 51.4 ± 0.7 kcal/mol
  CC(=O)C(Cl)C[CH-][S+](C)O   energy change 28.0 ± 0.7 kcal/mol; barrier 53.9 ± 0.7 kcal/mol
  CC(=O)/C=C/CS(C)=O.Cl   energy change 16.9 ± 0.7 kcal/mol; barrier 63.1 ± 0.7 kcal/mol
  C=C(O)C(Cl)CCS(C)=O   energy change 12.6 ± 0.7 kcal/mol; barrier 73.9 ± 0.7 kcal/mol

* * *

**OCCCC(Cl)C(F)(F)F**
  Cl.OCC/C=C/C(F)(F)F   energy change 16.7 ± 0.7 kcal/mol; barrier 68.1 ± 0.7 kcal/mol
  Cl.OCC/C=C\C(F)(F)F   energy change 19.4 ± 0.7 kcal/mol; barrier 68.2 ± 0.7 kcal/mol
  C=CCC(Cl)C(F)(F)F.O   energy change 12.7 ± 0.7 kcal/mol; barrier 71.9 ± 0.7 kcal/mol
  OCCCC(F)C(F)(F)Cl   energy change 12.4 ± 0.7 kcal/mol; barrier 76.1 ± 0.7 kcal/mol
  OCCC(Cl)CC(F)(F)F   energy change -1.7 ± 0.7 kcal/mol; barrier 78.2 ± 0.7 kcal/mol
  F.OCCCC(Cl)=C(F)F   energy change 32.1 ± 0.7 kcal/mol; barrier 78.5 ± 0.7 kcal/mol
  C=O.CCC(Cl)C(F)(F)F   energy change 18.4 ± 0.7 kcal/mol; barrier 94.8 ± 0.7 kcal/mol

* * *

**FCCCCCl**
  C=CCCF.Cl   energy change 19.6 ± 0.4 kcal/mol; barrier 61.0 ± 0.4 kcal/mol
  C=CCCCl.F   energy change 13.7 ± 0.4 kcal/mol; barrier 62.5 ± 0.4 kcal/mol
  C=CCCl.CF   energy change 28.1 ± 0.4 kcal/mol; barrier 94.8 ± 0.4 kcal/mol
  C=C.FCCCl   energy change 27.9 ± 0.4 kcal/mol; barrier 103.7 ± 0.4 kcal/mol
  C=CCF.CCl   energy change 27.1 ± 0.4 kcal/mol; barrier 113.0 ± 0.4 kcal/mol

* * *

**CC#CCCCCl**
  C=CCC#CC.Cl   energy change 20.1 ± 0.5 kcal/mol; barrier 62.6 ± 0.5 kcal/mol
  C=C=CC.C=CCl   energy change 29.6 ± 0.5 kcal/mol; barrier 62.7 ± 0.5 kcal/mol
  C=C.C=C=C(C)Cl   energy change 30.6 ± 0.5 kcal/mol; barrier 78.4 ± 2.1 kcal/mol
  C/C=C1\CC1CCl   energy change 7.2 ± 0.5 kcal/mol; barrier 104.7 ± 0.5 kcal/mol